Computed reactions, easiest found (electronic energies, gas phase; reactants and products apart; from a machine-learned potential)

From C=CPCC(C)P
* C=C(C)P.CC=P, ΔE 91 ± 2 kJ/mol   Ea = 187 ± 2 kJ/mol
* CC(P)CP1CC1, ΔE -20 ± 2 kJ/mol   Ea = 223 ± 9 kJ/mol
* CC1CPCCP1, ΔE -107 ± 2 kJ/mol   Ea = 224 ± 9 kJ/mol
* C/C=P/CC(C)P, ΔE -9 ± 2 kJ/mol   Ea = 245 ± 2 kJ/mol  ([1,3] hydrogen shift)
* C=CCPC=C.P, ΔE 104 ± 2 kJ/mol   Ea = 293 ± 2 kJ/mol
* C[C@@H]1PC[C@H](C)P1, ΔE -111 ± 2 kJ/mol   Ea = 297 ± 2 kJ/mol
* C.C=CPCC=P, ΔE 79 ± 2 kJ/mol   Ea = 371 ± 9 kJ/mol  (loss of methane)
From N/N=C1\CCO1.S=CCC1CO1
* N=N[C@@]1([C@@H](S)C[C@H]2CO2)CCO1, ΔE -79 ± 4 kJ/mol   Ea = 50 ± 4 kJ/mol  (addition)
From COOCOC=S
* COOCSC=O, ΔE -35 ± 2 kJ/mol   Ea = 165 ± 2 kJ/mol  ([1,3] shift of a group)
* C=O.COOC=S, ΔE 74 ± 2 kJ/mol   Ea = 256 ± 2 kJ/mol  (loss of formaldehyde)
* COC(O)OC=S, ΔE -278 ± 2 kJ/mol   Ea = 305 ± 9 kJ/mol